Reactions found by calculation (electronic energies, gas phase; reactants and products apart; closed-shell steps only; machine-learned potential, ±0.6 kcal/mol)

OC(=S)/[CH:1]=C/[SH:2].SCC(Cl)[CH:4]=[NH:3]>>OC(=S)[C@@H:1](C=[S:2])[C@H:4]([C@@H](Cl)CS)[NH2:3]
broken S2–H5; formed C1–C4, H5–N3
activation energy 9 kcal/mol; energy change -15 kcal/mol

OC(=S)/[CH:1]=C/[SH:2].SCC(Cl)[CH:4]=[NH:3]>>OC(=S)[C@@H:1](C=[S:2])[NH:3][CH2:4][C@@H](Cl)CS
broken S2–H5; formed C1–N3, H5–C4
activation energy 38 kcal/mol; energy change -6 kcal/mol

CC#C[Si](C)([OH:1])[SH:2]>>CC#C[Si](C)([OH2+:1])[S-:2]
broken S2–H3; formed O1–H3
activation energy 38 kcal/mol; energy change +33 kcal/mol

CC#[C:1][Si:2](C)(O)[SH:3]>>CC#[CH:1].C[Si:2](O)=[S:3]
broken C1–Si2, S3–H4; formed C1–H4
activation energy 48 kcal/mol; energy change +31 kcal/mol

C[Si](O)([C:2]#[C:1]C)[SH:3]>>C[Si]1(O)/[C:2](=[CH:1]\C)[S:3]1
broken S3–H4; formed C1–H4, C2–S3
activation energy 52 kcal/mol; energy change +7 kcal/mol

CC#C[Si](C)([OH:1])[SH:2]>>CC#C[Si](C)([O-:1])[SH2+:2]
broken O1–H3; formed S2–H3
activation energy 53 kcal/mol; energy change +49 kcal/mol

CC#C[Si:1](S)([CH3:2])[OH:3]>>CC#C[Si:1](S)=[O:3].[CH4:2]
broken Si1–C2, O3–H4; formed C2–H4
activation energy 68 kcal/mol; energy change +48 kcal/mol

C[C@H]1OO[C@@:1](C)([O:2][F:3])[C@H:4]1Cl>>C[C@H]1OO[C@@:1](C)([F:3])[O:2][C@H:4]1Cl
broken C1–C4, O2–F3; formed C1–F3, O2–C4
activation energy 34 kcal/mol; energy change -83 kcal/mol

C[C@@]1(OF)O[O:3][C@H:2]([CH3:1])[C@@H]1Cl>>C[C@@](OF)(O[OH:3])[C@@H](Cl)[CH:2]=[CH2:1]
broken C1–H4, C2–O3; formed O3–H4
activation energy 67 kcal/mol; energy change +17 kcal/mol

CCS[CH:3]1[CH2:2]CCC(=[CH2:1])[O:4]1>>CCS/[CH:3]=[CH:2]\CCC([CH3:1])=[O:4]
broken C2–H5, C3–O4; formed C1–H5
activation energy 58 kcal/mol; energy change -2 kcal/mol

C=C1CCCC([S:1][CH2:2][CH3:3])O1>>C=C1CCCC([SH:1])O1.[CH2:2]=[CH2:3]
broken S1–C2, C3–H4; formed S1–H4
activation energy 74 kcal/mol; energy change +26 kcal/mol

CCSC1CCC[C:2](=[CH2:1])[O:3]1>>CCSC(CCC[C:2]#[CH:1])[OH:3]
broken C1–H4, C2–O3; formed O3–H4
activation energy 84 kcal/mol; energy change +27 kcal/mol

C=[C:1]1[CH2:2]CCC(SCC)[O:3]1>>C=[C:1]=[CH:2]CCC(SCC)[OH:3]
broken C1–O3, C2–H4; formed O3–H4
activation energy 88 kcal/mol; energy change +26 kcal/mol

C=[C:1]1CCC[CH:2](SCC)[O:3]1>>C=[CH:1]CCC[C:2](SCC)=[O:3]
broken C1–O3, C2–H4; formed C1–H4
activation energy 94 kcal/mol; energy change -7 kcal/mol

C=C1C[CH2:1][CH2:2][CH:3]([S:4]CC)O1>>C=C1C[CH2:1][CH:3]([CH2:2][S:4]CC)O1
broken C1–C2, C3–S4; formed C1–C3, C2–S4
activation energy 100 kcal/mol; energy change +1 kcal/mol

CC[C:1](C=O)([SH:2])[Cl:3]>>CC[C:1](C=O)=[S:2].[ClH:3]
broken C1–Cl3, S2–H4; formed Cl3–H4
activation energy 40 kcal/mol; energy change +13 kcal/mol

C[CH2:1][C:2](S)(C=O)[Cl:3]>>C/[CH:1]=[C:2](\S)C=O.[ClH:3]
broken C1–H4, C2–Cl3; formed Cl3–H4
activation energy 48 kcal/mol; energy change +8 kcal/mol

S[C:3](Cl)(C=[O:4])[CH2:2][CH3:1]>>S/[C:3](Cl)=C/[OH:4].[CH2:1]=[CH2:2]
broken C1–H5, C2–C3; formed O4–H5
activation energy 63 kcal/mol; energy change +36 kcal/mol

CC[C:1](Cl)([SH:2])[CH:3]=O>>CC[C:1](Cl)=[S:2].O=[CH2:3]
broken C1–C3, S2–H4; formed C3–H4
activation energy 72 kcal/mol; energy change +24 kcal/mol

Cl[SiH2:1]C=[CH2:2]>>Cl/[SiH:1]=C/[CH3:2]
broken Si1–H3; formed C2–H3
activation energy 70 kcal/mol; energy change +22 kcal/mol

C([SiH2:1][Cl:2])=[CH2:3]>>C(=[SiH2:1])[CH2:3][Cl:2]
broken Si1–Cl2; formed Cl2–C3
activation energy 77 kcal/mol; energy change +56 kcal/mol

C=[CH:3][SiH2:1][Cl:2]>>C=[C:3]=[SiH2:1].[ClH:2]
broken Si1–Cl2, C3–H4; formed Cl2–H4
activation energy 91 kcal/mol; energy change +82 kcal/mol

[SiH2:1]([Cl:2])[CH:3]=[CH2:4]>>[SiH2:1]1[CH:3]([Cl:2])[CH2:4]1
broken Si1–Cl2; formed Si1–C4, Cl2–C3
activation energy 92 kcal/mol; energy change +49 kcal/mol

C=[CH:3]CCC(C)[P:1](C)(C)=[O:2]>>C=[C:3]1CCC(C)[P:1]1(C)(C)[OH:2]
broken C3–H4; formed P1–C3, O2–H4
activation energy 58 kcal/mol; energy change +37 kcal/mol

C=CCCC(C)P(C)([CH3:1])=[O:2]>>C=CCCC(C)P(C)(=[CH2:1])[OH:2]
broken C1–H3; formed O2–H3
activation energy 59 kcal/mol; energy change +37 kcal/mol

C=CCC[CH:1](C)P(C)(C)=[O:2]>>C=CCC[C:1](C)=P(C)(C)[OH:2]
broken C1–H3; formed O2–H3
activation energy 61 kcal/mol; energy change +41 kcal/mol

CP(C)([CH:1](C)CC[CH:3]=[CH2:4])=[O:2]>>CP1(C)=[C:1](C)CC[CH2:3][CH2:4][O:2]1
broken C1–H5; formed O2–C4, C3–H5
activation energy 76 kcal/mol; energy change +33 kcal/mol

CP(C)(=O)C(CC[CH:2]=[CH2:3])[CH3:1]>>CP(C)(=O)[C@H]1CC[C@H:2]([CH3:3])[CH2:1]1
broken C1–H4; formed C1–C2, C3–H4
activation energy 89 kcal/mol; energy change -18 kcal/mol

OC1C[CH:4]=C[P:3]1[CH2:2][OH:1]>>OC1C[CH2:4]C=[P:3]1.[O:1]=[CH2:2]
broken O1–H5, C2–P3; formed C4–H5
activation energy 42 kcal/mol; energy change +23 kcal/mol

OC[P:1]1C=[CH:2]C[CH:3]1[OH:4]>>OC/[P:1]=C/[CH2:2]C[CH:3]=[O:4]
broken P1–C3, O4–H5; formed C2–H5
activation energy 61 kcal/mol; energy change +14 kcal/mol

OCP1C=C[CH2:1][CH:2]1[OH:3]>>OCP1=CC=[CH:1][CH:2]=1.[OH2:3]
broken C1–H4, C2–O3; formed O3–H4
activation energy 62 kcal/mol; energy change +5 kcal/mol

OC1[P:2]([CH2:1]O)C=C[CH2:3]1>>OC1[P:2]=CC=[CH:3]1.O[CH3:1]
broken C1–P2, C3–H4; formed C1–H4
activation energy 67 kcal/mol; energy change +26 kcal/mol

OC1C[CH:3]=[CH:2]P1C[OH:1]>>O[C@@H]1C[C@H:3]2[O:1]CP1[CH2:2]2
broken O1–H4; formed O1–C3, C2–H4
activation energy 68 kcal/mol; energy change -9 kcal/mol

OCP1C=C[CH2:1][CH:2]1[OH:3]>>OCP(/C=C\[CH3:1])[CH:2]=[O:3]
broken C1–C2, O3–H4; formed C1–H4
activation energy 96 kcal/mol; energy change +11 kcal/mol